Calculated reactions (gas phase, no zero-point energy; closed-shell steps only; machine-learned potential)

reactant: CC([O:4][CH2:1][O:2][N:3]=O)=[O:5]
product: CC(=[O:4])[O:5][N:3]=O.[CH2:1]=[O:2]
bonds: broken C1-O4, O2-N3; formed N3-O5
barrier: 28.7 ± 0.6 kcal/mol

reactant: CC(=O)O[CH2:1][O:2][N:3]=O
product: CC(=O)O[CH:1]=[O:2].O=[NH:3]
bonds: broken C1-H4, O2-N3; formed N3-H4
barrier: 38.5 ± 0.6 kcal/mol

reactant: O=C(OC[O:1][N:2]=O)[CH3:3]
product: O=C(OC[OH:1])[CH2:3][N:2]=O
bonds: broken O1-N2, C3-H4; formed O1-H4, N2-C3
barrier: 68.0 ± 0.6 kcal/mol

reactant: O=NOC[O:1][C:2](=O)[CH3:3]
product: O=NOC[OH:1].O=[C:2]=[CH2:3]
bonds: broken O1-C2, C3-H4; formed O1-H4
barrier: 74.4 ± 0.6 kcal/mol

reactant: O=NOCOC([CH3:1])=[O:2]
product: O=NOCOC(=[CH2:1])[OH:2]
bonds: broken C1-H3; formed O2-H3
barrier: 75.1 ± 0.6 kcal/mol

---

reactant: COC[CH2:1][O:2][N:3]=O
product: COC[CH:1]=[O:2].O=[NH:3]
bonds: broken C1-H4, O2-N3; formed N3-H4
barrier: 43.9 ± 0.5 kcal/mol

reactant: CO[CH2:4][CH2:1][O:2]N=[O:3]
product: CO[CH:4]=[CH2:1].N(=[O:2])[OH:3]
bonds: broken C1-O2, C4-H5; formed O3-H5
barrier: 60.6 ± 0.5 kcal/mol

reactant: O=[N:2][O:1]CCO[CH3:3]
product: C1C[O:1][CH2:3]O1.O=[NH:2]
bonds: broken O1-N2, C3-H4; formed O1-C3, N2-H4
barrier: 72.3 ± 0.6 kcal/mol

---

reactant: C[CH2:1][O:2][N:3]=O
product: C[CH:1]=[O:2].O=[NH:3]
bonds: broken C1-H4, O2-N3; formed N3-H4
barrier: 42.6 ± 0.3 kcal/mol

reactant: N([O:2][CH2:1][CH3:4])=[O:3]
product: N(=[O:2])[OH:3].[CH2:1]=[CH2:4]
bonds: broken C1-O2, C4-H5; formed O3-H5
barrier: 58.7 ± 0.4 kcal/mol

reactant: O=[N:3][O:2][CH2:1][CH3:4]
product: O=[N:3][CH3:4].[CH2:1]=[O:2]
bonds: broken C1-C4, O2-N3; formed N3-C4
barrier: 65.0 ± 0.3 kcal/mol

reactant: O=[N:2][O:1]C[CH3:3]
product: O=[N:2][CH2:3]C[OH:1]
bonds: broken O1-N2, C3-H4; formed O1-H4, N2-C3
barrier: 85.6 ± 2.0 kcal/mol

---

reactant: O=[N:3][O:2][CH2:1]C(F)(F)F
product: FC(F)(F)[CH:1]=[O:2].O=[NH:3]
bonds: broken C1-H4, O2-N3; formed N3-H4
barrier: 44.6 ± 0.6 kcal/mol

reactant: O=NO[CH2:1][C:2](F)(F)[F:3]
product: O=NO[CH:1]=[C:2](F)F.[FH:3]
bonds: broken C1-H4, C2-F3; formed F3-H4
barrier: 78.8 ± 0.6 kcal/mol

reactant: O=N[O:2][CH2:1][C:3](F)(F)[F:4]
product: O=N[O:2][C:3](F)(F)[CH2:1][F:4]
bonds: broken C1-O2, C3-F4; formed C1-F4, O2-C3
barrier: 91.2 ± 0.6 kcal/mol

reactant: O=[N:2][O:1]C[C:3](F)(F)[F:4]
product: F[C:3]1(F)C[O:1]1.O=[N:2][F:4]
bonds: broken O1-N2, C3-F4; formed O1-C3, N2-F4
barrier: 92.9 ± 0.6 kcal/mol

reactant: F[C:3](F)(CO[N:1]=[O:2])[F:4]
product: F[C:3]1(F)CO[N:1]([F:4])[O:2]1
bonds: broken C3-F4; formed N1-F4, O2-C3
barrier: 96.7 ± 0.7 kcal/mol

---

reactant: O=[N:2][O:1]CC[NH2:3]
product: O=[N:2][NH:3]CC[OH:1]
bonds: broken O1-N2, N3-H4; formed O1-H4, N2-N3
barrier: 41.8 ± 0.5 kcal/mol

reactant: NC[CH2:1][O:2][N:3]=O
product: NC[CH:1]=[O:2].O=[NH:3]
bonds: broken C1-H4, O2-N3; formed N3-H4
barrier: 46.0 ± 0.4 kcal/mol

reactant: N[CH2:4][CH2:1][O:2]N=[O:3]
product: N(=[O:2])[OH:3].N[CH:4]=[CH2:1]
bonds: broken C1-O2, C4-H5; formed O3-H5
barrier: 58.9 ± 0.4 kcal/mol

reactant: O=NO[CH2:1][CH2:2][NH2:3]
product: O=NO[CH:1]=[CH2:2].[NH3:3]
bonds: broken C1-H4, C2-N3; formed N3-H4
barrier: 68.2 ± 0.4 kcal/mol

reactant: O=NO[CH2:1][CH2:2][NH2:3]
product: O=NO[CH3:1].[CH2:2]=[NH:3]
bonds: broken C1-C2, N3-H4; formed C1-H4
barrier: 110.2 ± 0.5 kcal/mol

---

reactant: N([O:2][CH2:1][NH2:4])=[O:3]
product: N(=[O:2])[OH:3].[CH2:1]=[NH:4]
bonds: broken C1-O2, N4-H5; formed O3-H5
barrier: 31.8 ± 0.3 kcal/mol

reactant: N[CH2:1][O:2][N:3]=O
product: N[CH:1]=[O:2].O=[NH:3]
bonds: broken C1-H4, O2-N3; formed N3-H4
barrier: 38.9 ± 0.4 kcal/mol

reactant: O=[N:3][O:2][CH2:1][NH2:4]
product: O=[N:3][NH2:4].[CH2:1]=[O:2]
bonds: broken C1-N4, O2-N3; formed N3-N4
barrier: 44.8 ± 0.4 kcal/mol

---

reactant: CS(=O)[CH2:1][O:2][N:3]=O
product: CS(=O)[CH:1]=[O:2].O=[NH:3]
bonds: broken C1-H4, O2-N3; formed N3-H4
barrier: 40.3 ± 0.5 kcal/mol

reactant: CS([CH2:1]ON=O)=[O:2]
product: C[S+]([CH-:1]ON=O)[OH:2]
bonds: broken C1-H3; formed O2-H3
barrier: 47.8 ± 0.5 kcal/mol

reactant: C[S:4]([CH2:1][O:2]N=[O:3])=[O:5]
product: C[S:4]1([O:3]N=[O:2])[CH2:1][O:5]1
bonds: broken C1-O2; formed C1-O5, O3-S4
barrier: 51.2 ± 0.6 kcal/mol

reactant: O=NOCS([CH3:1])=[O:2]
product: O=NOC[S+]([CH2-:1])[OH:2]
bonds: broken C1-H3; formed O2-H3
barrier: 51.3 ± 0.5 kcal/mol

---

reactant: COC(=O)[CH2:1][O:2][N:3]=O
product: COC(=O)[CH:1]=[O:2].O=[NH:3]
bonds: broken C1-H4, O2-N3; formed N3-H4
barrier: 42.4 ± 0.6 kcal/mol

reactant: CO[C:4](=O)[CH2:1][O:2][N:3]=O
product: CO[C:4](=O)[N:3]=O.[CH2:1]=[O:2]
bonds: broken C1-C4, O2-N3; formed N3-C4
barrier: 53.4 ± 0.6 kcal/mol

reactant: CO[C:4]([CH2:1][O:2]N=[O:3])=[O:5]
product: CO[C:4]1([O:3]N=[O:2])[CH2:1][O:5]1
bonds: broken C1-O2; formed C1-O5, O3-C4
barrier: 72.4 ± 0.6 kcal/mol

reactant: COC([CH2:1]ON=O)=[O:2]
product: CO/C(=[CH:1]\ON=O)[OH:2]
bonds: broken C1-H3; formed O2-H3
barrier: 72.8 ± 0.6 kcal/mol

reactant: O=C(C[O:1][N:2]=O)[O:3][CH3:4]
product: O=C(C[O:1][CH3:4])[O:3][N:2]=O
bonds: broken O1-N2, O3-C4; formed O1-C4, N2-O3
barrier: 81.0 ± 0.6 kcal/mol

reactant: O=C(C[O:1][N:2]=O)O[CH3:3]
product: O=C1C[O:1][CH2:3]O1.O=[NH:2]
bonds: broken O1-N2, C3-H4; formed O1-C3, N2-H4
barrier: 84.0 ± 0.6 kcal/mol

---

reactant: O=C[CH2:1][O:2][N:3]=O
product: O=C[CH:1]=[O:2].O=[NH:3]
bonds: broken C1-H4, O2-N3; formed N3-H4
barrier: 40.9 ± 0.4 kcal/mol

reactant: N([O:2][CH2:1][CH:4]=[O:5])=[O:3]
product: N(=[O:2])[O:3][CH:4]1[CH2:1][O:5]1
bonds: broken C1-O2; formed C1-O5, O3-C4
barrier: 59.3 ± 0.4 kcal/mol

reactant: O=[CH:3]CO[N:1]=[O:2]
product: O=[C:3]1CO[N:1]1[OH:2]
bonds: broken C3-H4; formed N1-C3, O2-H4
barrier: 65.7 ± 2.1 kcal/mol

reactant: O=NO[CH2:1]C=[O:2]
product: O=NO/[CH:1]=C/[OH:2]
bonds: broken C1-H3; formed O2-H3
barrier: 68.8 ± 0.4 kcal/mol

---

reactant: O=[N:3][O:2][CH2:1]Cc1ccccc1
product: O=[NH:3].c1ccc(C[CH:1]=[O:2])cc1
bonds: broken C1-H4, O2-N3; formed N3-H4
barrier: 42.2 ± 0.8 kcal/mol

reactant: c1ccc([CH2:4][CH2:1][O:2]N=[O:3])cc1
product: N(=[O:2])[OH:3].c1ccc([CH:4]=[CH2:1])cc1
bonds: broken C1-O2, C4-H5; formed O3-H5
barrier: 56.1 ± 0.8 kcal/mol

reactant: c1c[cH:4]c(CCO[N:1]=[O:2])c[cH:3]1
product: C1=C[C@H:4]2C3=C[C@@H:3]1[N:1](OCC3)[O:2]2
bonds: formed N1-C3, O2-C4
barrier: 73.9 ± 0.9 kcal/mol

reactant: O=[N:2][O:1]C[CH2:3]c1ccccc1
product: O=[N:2][CH:3](C[OH:1])c1ccccc1
bonds: broken O1-N2, C3-H4; formed O1-H4, N2-C3
barrier: 80.8 ± 0.8 kcal/mol

---

reactant: C=CC[CH2:1][O:2][N:3]=O
product: C=CC[CH:1]=[O:2].O=[NH:3]
bonds: broken C1-H4, O2-N3; formed N3-H4
barrier: 42.1 ± 0.5 kcal/mol

reactant: O=[N:3][O:2][CH2:1][CH2:4]C=[CH2:5]
product: O=[N:3][CH2:5]C=[CH2:4].[CH2:1]=[O:2]
bonds: broken C1-C4, O2-N3; formed N3-C5
barrier: 47.0 ± 0.5 kcal/mol

reactant: C([CH2:3]CO[N:1]=[O:2])=[CH2:4]
product: C1=[CH:3]CO[NH:1][O:2][CH2:4]1
bonds: broken C3-H5; formed N1-H5, O2-C4
barrier: 53.6 ± 0.5 kcal/mol

reactant: C([CH2:3]CO[N:1]=[O:2])=[CH2:4]
product: C1=[CH:3]CO[N:1]([OH:2])[CH2:4]1
bonds: broken C3-H5; formed N1-C4, O2-H5
barrier: 53.7 ± 0.5 kcal/mol

reactant: O=[N:2][O:1]CC[CH:3]=[CH2:4]
product: O=[N:2][CH:3]1CC[O:1][CH2:4]1
bonds: broken O1-N2; formed O1-C4, N2-C3
barrier: 54.8 ± 0.5 kcal/mol

reactant: C=C[CH2:4][CH2:1][O:2]N=[O:3]
product: C=C[CH:4]=[CH2:1].N(=[O:2])[OH:3]
bonds: broken C1-O2, C4-H5; formed O3-H5
barrier: 56.5 ± 0.5 kcal/mol

---

reactant: C[Si:4](C)(C)[CH2:1][O:2][N:3]=O
product: C[Si:4](C)(C)[N:3]=O.[CH2:1]=[O:2]
bonds: broken C1-Si4, O2-N3; formed N3-Si4
barrier: 36.9 ± 0.6 kcal/mol

reactant: C[Si](C)(C)[CH2:1][O:2][N:3]=O
product: C[Si](C)(C)[CH:1]=[O:2].O=[NH:3]
bonds: broken C1-H4, O2-N3; formed N3-H4
barrier: 42.5 ± 0.6 kcal/mol

reactant: C[Si](C)(C[O:1][N:2]=O)[CH3:3]
product: C[Si](C)(C[OH:1])[CH2:3][N:2]=O
bonds: broken O1-N2, C3-H4; formed O1-H4, N2-C3
barrier: 65.7 ± 0.6 kcal/mol

reactant: C[Si:3](C)(C[O:1][N:2]=O)[CH3:4]
product: C[Si:3]1(C)C[O:1]1.O=[N:2][CH3:4]
bonds: broken O1-N2, Si3-C4; formed O1-Si3, N2-C4
barrier: 65.9 ± 0.6 kcal/mol